Calculated barriers (electronic energies, gas phase; from a machine-learned potential, ±0.7 kcal/mol)

# C=C1C(=O)CS[C@H](S)[C@H]1C
1. C=C(C(=O)CS)C(C)C=S; Ea = 41.9 kcal/mol
2. C=C(CC)C(=O)CSC=S; Ea = 81.5 kcal/mol